Lowest calculated barriers found (gas phase, electronic energies; reactants and products apart; from a machine-learned potential)

Cc1cn[nH]c1Cl.O=c1[nH]sc(=O)o1
- CC1C=NN=C1Cl.O=c1oc(O)ns1: barrier 33.5 ± 1.0 kcal/mol, ΔE = 24.7 ± 1.0 kcal/mol
- C[C@]1([C@]2(O)OC(=O)NS2)C=NN=C1Cl: barrier 52.5 ± 1.0 kcal/mol, ΔE = 20.6 ± 1.0 kcal/mol
- C=C1C=NN[C@]1(Cl)[C@@]1(O)NSC(=O)O1: barrier 56.9 ± 1.0 kcal/mol, ΔE = 16.0 ± 1.0 kcal/mol
- C=C1C=NN[C@]1(Cl)O[C@@H]1NSC(=O)O1: barrier 65.2 ± 1.0 kcal/mol, ΔE = 31.1 ± 1.0 kcal/mol

* * *

C=C1CPCO1.COC1CP1F
- C=C1CPCP2(F)(CC2OC)O1: barrier 52.5 ± 1.0 kcal/mol, ΔE = -15.5 ± 0.8 kcal/mol
- C=C1CPCOP(F)C(OC)C1: barrier 64.5 ± 0.9 kcal/mol, ΔE = -41.4 ± 0.8 kcal/mol

* * *

OB(O)C1CN=NN1
- C=CNB(O)O.N#N: barrier 32.2 ± 0.6 kcal/mol, ΔE = -64.7 ± 0.6 kcal/mol
- OB(O)C1C=NN=N1.[H][H]: barrier 79.9 ± 0.6 kcal/mol, ΔE = 28.4 ± 0.6 kcal/mol

* * *

CC(C)CC(O)C(=N)C=S
- CC(C)CC(=O)/C(N)=C\S: barrier 50.8 ± 2.1 kcal/mol, ΔE = -10.6 ± 0.7 kcal/mol
- CC(C)CC1O[SH+][CH-]C1=N: barrier 58.2 ± 0.8 kcal/mol, ΔE = 42.5 ± 0.7 kcal/mol
- CC(C)C/C(O)=C(\N)C=S: barrier 66.2 ± 0.7 kcal/mol, ΔE = -10.1 ± 0.7 kcal/mol
- CC(C)CC=O.N=CC=S: barrier 94.0 ± 0.7 kcal/mol, ΔE = 17.9 ± 0.7 kcal/mol
- CC(C)C.N=C(C=O)C=S: barrier 95.1 ± 0.7 kcal/mol, ΔE = 17.0 ± 0.7 kcal/mol